Calculated reaction energies (gas phase, electronic energies; closed-shell steps only; ±3 kJ/mol)

From CN(C)C#CCC1CN1

| product | reaction energy (kJ/mol) | kind |
|---|---|---|
| C=[N+](C)/[C-]=C/CC1CN1 | 117 | [1,4] hydrogen shift |
| CN(C)C#CCCC=N | -64 |  |
| CN(C)C#CC/C=C/N | -52 |  |
| CN(C)C1=CCC2CN12 | -139 |  |